Retro-[4+2] cycloaddition: 10 computed examples (gas phase, electronic energies; products apart; closed-shell steps only; machine-learned potential)

reaction energy in kcal/mol
CON1COC(N)=CC1Cl>>C=NOC.NC(=O)/C=C/Cl  4.3 ± 0.7
BC1=C=C(C)CCC1>>BC(=C)C#CC.C=C  20.8 ± 0.6
CC1=NOCC(O)C1>>C=C(C)N=O.C=CO  45.9 ± 0.6
C[C@@H]1CO[C@@H]2N=C12>>C/C=C1C=N/1.C=O  20.8 ± 0.5
BC1=C=C(C)CCC1>>BC#CC(=C)C.C=C  13.7 ± 0.6
CCC1(C)CC(S)=C=NO1>>C=C(S)C#N.CCC(C)=O  -61.3 ± 0.7
C=C1OC=C=CO1>>C#CC=O.C=C=O  -14.5 ± 0.3
CN(O)C1=CSPCC1F>>C=P.CN(O)/C(C=S)=C\F  59.0 ± 0.7
CON1COC(N)=CC1Cl>>C=NOC.NC(=O)/C=C\Cl  6.0 ± 0.7
CCC1COC=C(CBr)C1>>C=C(C=O)CBr.C=CCC  30.4 ± 0.7